Calculated barriers for different R in [R]C(=N)CC(F)F ([1,3] hydrogen shift) (gas phase, no zero-point energy; closed-shell steps only; lowest routes found; ±0.6 kcal/mol)

R = 2-hydroxyethyl: N=C(CCO)CC(F)F → N/C(=C\C(F)F)CCO

barrier, kcal/mol
N=C(N)CC(F)F → NC(N)=CC(F)F: 58.1
CC(C)C(=N)CC(F)F → CC(C)/C(N)=C/C(F)F: 63.6
N=CCC(F)F → N/C=C/C(F)F: 64.8
N=C(CCO)CC(F)F → N/C(=C\C(F)F)CCO: 67.0
N=C(CF)CC(F)F → N/C(=C\C(F)F)CF: 69.1